Calculated reaction path (electronic energies, gas phase; machine-learned potential, ±3 kJ/mol)

C=C(C)SCBr → [CH2-]/[S+]=C(/C)CBr ([1,4] shift of a group)

Reactant (Å):
C 0.297 -1.016 -0.831
C -0.473 -0.022 -0.385
C -1.773 0.367 -1.026
S -0.112 1.011 0.994
C 1.373 0.315 1.661
Br 3.017 0.749 0.688
H 1.254 -1.266 -0.400
H -0.031 -1.594 -1.683
H -2.016 -0.328 -1.827
H -2.584 0.363 -0.299
H -1.709 1.372 -1.444
H 1.502 0.732 2.653
H 1.322 -0.767 1.705

Transition state (Å), 174 kJ/mol above it:
C 0.342 -1.014 -0.594
C -0.587 -0.117 -0.173
C -1.601 0.541 -1.068
S -0.414 0.632 1.355
C 1.054 0.198 1.944
Br 2.577 0.419 -0.639
H 0.936 -1.601 0.087
H 0.332 -1.346 -1.622
H -1.867 -0.132 -1.879
H -2.511 0.789 -0.522
H -1.198 1.460 -1.495
H 1.346 0.693 2.859
H 1.654 -0.604 1.552

Product (Å), at 124 kJ/mol:
C 0.614 -0.834 -0.693
C -0.463 -0.002 -0.175
C -1.478 0.599 -1.100
S -0.469 0.511 1.395
C 0.890 0.090 2.203
Br 2.235 0.240 -1.201
H 1.000 -1.543 0.033
H 0.342 -1.329 -1.619
H -1.960 -0.176 -1.697
H -2.252 1.131 -0.547
H -1.009 1.309 -1.786
H 0.858 0.261 3.265
H 1.758 -0.338 1.727

Bond lengths, start to saddle to product (Å; atoms in order): C5-Br6 1.96, 3.01, 3.66; C1-Br6 3.58, 2.65, 2.01


CN=C=C(S)C(C)F → C[NH+]=C=C([S-])C(C)F ([1,4] hydrogen shift)

Reactant (Å):
C 3.126 -0.585 0.549
N 1.811 -0.268 1.097
C 0.895 0.152 0.420
C -0.145 0.617 -0.245
S -0.312 2.358 -0.466
C -1.160 -0.301 -0.874
C -2.468 -0.351 -0.122
F -0.630 -1.588 -0.912
H 3.174 -0.427 -0.527
H 3.861 0.040 1.049
H 3.348 -1.623 0.782
H -1.186 2.597 0.524
H -1.320 0.012 -1.908
H -2.909 0.643 -0.076
H -3.164 -1.018 -0.627
H -2.295 -0.711 0.890

Transition state (Å), 176 kJ/mol above it:
C 3.027 -0.027 1.025
N 1.606 0.088 0.762
C 1.025 -0.277 -0.302
C -0.214 0.284 -0.599
S -0.298 1.888 -0.048
C -1.354 -0.523 -1.136
C -2.668 -0.231 -0.450
F -1.039 -1.866 -0.939
H 3.575 -0.298 0.126
H 3.381 0.929 1.406
H 3.192 -0.779 1.794
H 0.797 1.228 0.978
H -1.442 -0.384 -2.214
H -2.966 0.798 -0.631
H -3.429 -0.904 -0.839
H -2.568 -0.380 0.623

Product (Å), at 61 kJ/mol:
C 3.018 -0.272 0.886
N 1.620 0.096 0.728
C 1.015 0.170 -0.404
C -0.292 0.652 -0.566
S -0.582 2.277 -0.496
C -1.328 -0.360 -0.999
C -2.698 -0.115 -0.423
F -0.888 -1.621 -0.583
H 3.411 -0.508 -0.097
H 3.569 0.560 1.320
H 3.100 -1.139 1.537
H 1.129 0.358 1.582
H -1.354 -0.384 -2.089
H -3.056 0.863 -0.730
H -3.381 -0.885 -0.778
H -2.656 -0.146 0.663

Changing bonds at start, saddle and product (Å; atoms numbered as listed): S5-H12 1.34, 1.64, 3.31; N2-H12 4.18, 1.42, 1.02


C=C(C(C)/N=N/C)N1CCC1 → C/N=N/[C@@]1(C)C[C@@H]1N1CCC1

Reactant (Å):
C -0.805 -1.609 -0.421
C -0.231 -0.399 -0.387
C 0.388 0.203 0.852
C 1.906 0.227 0.754
N -0.168 -0.464 2.042
N 0.689 -0.910 2.815
C 0.095 -1.545 3.988
N -0.052 0.385 -1.521
C -0.821 0.167 -2.752
C -0.715 1.678 -3.034
C -0.331 1.834 -1.550
H -1.199 -2.017 -1.342
H -0.871 -2.210 0.471
H 0.014 1.229 0.940
H 2.294 -0.788 0.699
H 2.348 0.716 1.619
H 2.193 0.760 -0.150
H 0.460 -1.026 4.872
H -0.994 -1.524 3.948
H 0.462 -2.569 4.032
H -1.849 -0.151 -2.544
H -0.364 -0.522 -3.459
H 0.108 1.919 -3.700
H -1.618 2.182 -3.360
H -1.188 2.111 -0.928
H 0.519 2.470 -1.308

Transition state (Å), 299 kJ/mol above it:
C -1.460 -1.339 -0.318
C -0.460 -0.339 -0.260
C 0.537 -0.251 0.838
C 1.866 0.397 0.671
N 0.147 -0.834 2.002
N 1.083 -1.002 2.853
C 0.594 -1.650 4.059
N -0.113 0.370 -1.448
C -0.813 0.159 -2.726
C -0.481 1.619 -3.085
C -0.288 1.830 -1.574
H -2.273 -1.235 -1.018
H -1.554 -2.040 0.495
H -0.887 0.433 0.541
H 2.632 -0.379 0.724
H 2.071 1.090 1.486
H 1.941 0.894 -0.290
H 0.980 -1.115 4.925
H -0.496 -1.689 4.086
H 0.996 -2.664 4.095
H -1.893 0.021 -2.619
H -0.400 -0.641 -3.337
H 0.457 1.703 -3.626
H -1.255 2.197 -3.578
H -1.212 2.175 -1.090
H 0.549 2.436 -1.231

Product (Å), at 28 kJ/mol:
C -0.340 -1.747 -0.392
C -0.603 -0.277 -0.419
C 0.340 -0.850 0.619
C 1.817 -0.605 0.541
N -0.295 -0.934 1.908
N 0.493 -0.855 2.865
C -0.190 -0.950 4.150
N -0.042 0.486 -1.479
C -0.845 0.642 -2.711
C -0.330 2.089 -2.812
C -0.008 1.954 -1.314
H -1.119 -2.398 -0.024
H 0.296 -2.141 -1.170
H -1.566 0.053 -0.030
H 2.364 -1.423 1.006
H 2.084 0.311 1.067
H 2.111 -0.515 -0.502
H 0.094 -0.087 4.749
H -1.273 -0.997 4.028
H 0.174 -1.841 4.660
H -1.922 0.610 -2.509
H -0.601 -0.059 -3.507
H 0.570 2.160 -3.415
H -1.041 2.854 -3.107
H -0.834 2.315 -0.687
H 0.934 2.350 -0.939

Bond lengths, start to saddle to product (Å; atoms in order): C3-H14 1.10, 1.61, 2.21; C1-C3 2.52, 2.55, 1.51; C2-H14 2.11, 1.19, 1.09